Easiest reactions found, calculated (gas phase, electronic energies; products apart; closed-shell steps only; ±0.8 kcal/mol)

CC12CN1NCC2=C=S

| product | reaction energy (kcal/mol) | barrier (kcal/mol) | kind |
|---|---|---|---|
| CC1(C)N=NCC1=C=S | -26.9 | 63.2 |  |

COCC(CC=O)Cc1ccccc1

| product | reaction energy (kcal/mol) | barrier (kcal/mol) | kind |
|---|---|---|---|
| COC[C@@H]1CC2=C[C@H]3C=C[C@@H]2O[C@H]3C1 | 54.7 | 66.5 |  |

CC(=N)O[NH+](C)[BH2-]C1(C=N)CO1

| product | reaction energy (kcal/mol) | barrier (kcal/mol) | kind |
|---|---|---|---|
| CC(N)=O.CNBC1(C=N)CO1 | -57.9 | 32.7 |  |

CS(=O)(=O)CC(CC=O)c1ccc(Cl)cc1

| product | reaction energy (kcal/mol) | barrier (kcal/mol) | kind |
|---|---|---|---|
| CS1(=O)=CC(c2ccc(Cl)cc2)CC(O)O1 | 43.0 | 50.8 |  |